Isomers by computed energy, kJ/mol (gas phase, electronic energies; best shapes found; machine-learned potential, ±2 kJ/mol)

isomer,energy
OC1CCP(Cl)O1,0
O=CCCP(O)Cl,31
O=C(O)CCPCl,34
OC1(O)CCP1Cl,120
OC(O)=CCPCl,140

isomer,energy
COc1ccc(PCCl)cc1,0
C=[PH](Cl)c1ccc(OC)cc1,31
COC1=CC/C(=P/CCl)C=C1,119

isomer,energy
CCC1=CC(CC)CC1=S,0
CCC1=CC(CC)=C(S)C1,22
CCC1=CC(CC)C=C1S,33
CCC1CC(=S)C2(CC2)C1,50
CCC1=C(S)C[C@@H]2[C@H](C)[C@H]12,67

isomer,energy
CCC/C=P/CC(=O)OC,0
COC(=O)CPC1CCC1,22
CCCC=[PH]=CC(=O)OC,126

isomer,energy
O=CC1SC=C(F)S1,0
O=C[C@H]1S[C@H]1C(F)=S,13
O=C[C@@H]1S[C@]1(F)C=S,52
FC1=CS[C@@H]2O[C@@H]2S1,77
O=C/C=[S+]\C=C(\F)[S-],92

isomer,energy
C#CCP(C)Cl,0
C=C1CP1CCl,77
C#CCPCCl,102
C#CC[PH](=C)Cl,145